Computed activation energies (gas phase, no zero-point energy; relative to separate molecules; closed-shell steps only; from a machine-learned potential)

From C=CC/C=N\C

| product | barrier (kcal/mol) | kind |
|---|---|---|
| C=N[C@H]1C[C@H]1C | 40.3 ± 0.5 |  |
| C=CC/C=[NH+]\[CH2-] | 70.4 ± 0.4 | [1,2] hydrogen shift |
| C#C.C=CNC | 74.4 ± 0.4 | loss of acetylene |
| CC1CC=NC1 | 86.2 ± 0.4 |  |

From CC(O)C(F)F.OC(F)F

| product | barrier (kcal/mol) | kind |
|---|---|---|
| CC(OC(F)F)C(F)F.O | 72.3 ± 0.8 |  |

From C#CC1=C(O)C(F)(CS)N1

| product | barrier (kcal/mol) | kind |
|---|---|---|
| C#CC(=N)/C(O)=C(/F)CS | 35.9 ± 0.7 | ring opening |
| C=C=C1NC(F)(CS)C1=O | 37.5 ± 0.7 | [1,5] hydrogen shift |
| C#CC1NC(F)=C1O.C=S | 50.0 ± 0.7 |  |
| C#C[C@H]1N[C@]2(F)CS[C@]12O | 51.2 ± 2.1 |  |
| C#CC1=C(O)C2(CS2)N1.F | 55.8 ± 0.7 | loss of hydrogen fluoride |
| C#C[C]NC(F)(C=O)CS | 63.2 ± 0.7 |  |
| C#CC(=C=O)NC(F)CS | 79.4 ± 0.7 |  |

From CC(=S)C1=CN1.N=C1C=NCO1

| product | barrier (kcal/mol) | kind |
|---|---|---|
| CC(=S)C1=N[C@H]1[C@@H]1NCOC1=N | 9.8 ± 0.8 | addition |
| C[C@](S)(C1=CN1)[C@H]1N=COC1=N | 28.1 ± 0.8 | addition |